CC(=O)OCC=C=O with 8 partners: lowest computed barriers found (gas phase, electronic energies; reactants and products apart; closed-shell steps only)

| partner | products | barrier (kJ/mol) | reaction energy (kJ/mol) |
|---|---|---|---|
| hydroxyborane | CC(=O)OCC(BO)C=O | 81 ± 3 | -134 ± 3 |
| cyclopentadiene | CC(=O)OC[C@H]1C(=O)[C@@H]2CC=C[C@@H]21 | 94 ± 3 | -101 ± 2 |
| methanol | CO/C(O)=C/COC(C)=O | 125 ± 2 | -67 ± 2 |
| trimethylamine | CC(=O)OCC(C=O)CN(C)C | 137 ± 4 | -95 ± 4 |
| methyl vinyl ether | COCCC(=O)/C=C\OC(C)=O | 142 ± 2 | -102 ± 2 |
| methylamine | CNC(C)=O.O=C=CCO | 149 ± 3 | -6 ± 3 |
| ethanol | CCOC(=O)CCOC(C)=O | 165 ± 2 | -171 ± 2 |
| hydroxylamine | CC(O)(ON)OCC=C=O | 168 ± 3 | 1 ± 3 |